Calculated reaction path (electronic energies, gas phase; ±0.7 kcal/mol)

C#CCCC(=[NH2+])OCOC → C#CCCC=[NH2+].C=O.C=O

Reactant (Å):
C -0.63 -0.62 0.44
C -0.34 0.69 -0.21
O 0.67 1.44 0.09
N -1.11 1.15 -1.16
C -2.12 -1.00 0.51
C -2.74 -1.20 -0.80
C -3.26 -1.33 -1.88
H -0.07 -1.37 -0.12
H -0.21 -0.63 1.44
H -1.89 0.60 -1.49
H -0.90 2.04 -1.59
H -2.20 -1.92 1.08
H -2.68 -0.24 1.06
H -3.74 -1.49 -2.82
C 1.56 1.10 1.24
O 2.21 -0.07 1.06
C 3.34 -0.01 0.18
H 2.21 1.97 1.26
H 0.92 1.04 2.12
H 3.93 0.89 0.39
H 3.02 -0.02 -0.86
H 3.94 -0.89 0.39

Transition state (Å), 64.4 kcal/mol above it:
C -0.13 -1.31 0.13
C 0.44 -0.12 -0.64
O 0.23 1.17 -0.09
N -0.02 -0.05 -1.96
C -1.56 -1.14 0.71
C -2.48 -0.31 -0.06
C -3.27 0.40 -0.63
H -0.11 -2.14 -0.56
H 0.54 -1.57 0.95
H 0.06 -0.90 -2.49
H 0.27 0.77 -2.48
H -1.98 -2.14 0.82
H -1.50 -0.74 1.72
H -3.97 1.01 -1.14
C 0.54 1.32 1.22
O 1.96 0.80 1.46
C 2.68 0.73 0.43
H 0.54 2.37 1.48
H -0.01 0.69 1.91
H 2.52 1.41 -0.40
H 1.59 -0.27 -0.59
H 3.58 0.14 0.52

Product (Å), at 28.9 kcal/mol:
C -0.74 -1.76 0.04
C 0.07 -0.76 -0.70
O 0.15 0.65 1.49
N -0.40 0.10 -1.52
C -2.15 -1.30 0.40
C -3.00 -1.07 -0.77
C -3.60 -0.84 -1.79
H -0.77 -2.65 -0.59
H -0.18 -2.02 0.93
H -1.41 0.15 -1.70
H 0.21 0.75 -1.99
H -2.60 -2.07 1.03
H -2.09 -0.40 1.00
H -4.20 -0.62 -2.64
C 1.01 1.21 2.14
O 2.80 1.73 -0.07
C 3.93 2.13 0.16
H 0.91 2.26 2.44
H 1.92 0.68 2.47
H 4.53 2.64 -0.60
H 1.15 -0.75 -0.58
H 4.39 2.00 1.15

Changing bonds at start, saddle and product (Å; atoms numbered as listed): C2-O3 1.29, 1.42, 2.60; C15-O16 1.35, 1.53, 2.90; C17-H21 1.09, 1.79, 4.07; C2-H21 3.50, 1.17, 1.08